Calculated barriers (electronic energies, gas phase; relative to separate molecules; closed-shell steps only)

Reactions of C#CC/N=N\C.Cc1c[nH]cn1

| product | barrier (kcal/mol) |
|---|---|
| C=C(C/N=N\C)C1NC=NC1=C | 37 ± 1 |
| C=C(C/N=N\C)n1cnc(C)c1 | 59 ± 1 |

Reactions of CCO/C(C)=N\CCNC

| product | barrier (kcal/mol) |
|---|---|
| CC.CNC/C=N/C(C)=O | 67 ± 1 |

Reactions of ON1COCCC1F

| product | barrier (kcal/mol) |
|---|---|
| FC1=NCOCC1.O | 68 ± 1 |
| OCN1OCCC1F | 78 ± 1 |
| C=CC(F)N(O)CO | 81 ± 1 |
| OC(F)N1CCOC1 | 89 ± 1 |
| OC1(F)CCOCN1 | 90 ± 1 |

Reactions of CCC(Cl)=C=CCSC

| product | barrier (kcal/mol) |
|---|---|
| C=C/C=C(/Cl)CC.C=S | 37 ± 1 |
| CC=C=C=CCSC.Cl | 57 ± 1 |
| C=C.CSCCC#CCl | 64 ± 1 |

Reactions of C=C=C1COC1=S

| product | barrier (kcal/mol) |
|---|---|
| C=C1SC(=O)C1=C | 42 ± 2 |
| C#CC1=C(S)OC1 | 45 ± 1 |
| C=C=C=C=S.C=O | 59 ± 1 |
| C1=CC2=C(OC2)S1 | 61 ± 1 |

Reactions of CC1=NC(Cl)C1.OC1=COC1F

| product | barrier (kcal/mol) |
|---|---|
| C[C@@]1(OC2=CO[C@H]2F)C[C@@H](Cl)N1 | 20 ± 1 |
| CC1=NC(Cl)C1.O=C=COCF | 42 ± 1 |

Reactions of CCS/C=C1/CCNC1

| product | barrier (kcal/mol) |
|---|---|
| CC.S=CC1=CNCC1 | 68 ± 2 |

Reactions of C=C=C1[C@H](C)CS[C@@H]1CNC

| product | barrier (kcal/mol) |
|---|---|
| C#C/C(=C/CNC)C(C)CS | 73 ± 1 |
| C=C/C(=C/CNC)C(C)C=S | 73 ± 2 |
| C=C[C@@]12[C@H](C)CS[C@@H]1CN2C | 98 ± 1 |
| C[C@@H]1CS[C@@H]2CN(C)CC=C12 | 103 ± 1 |

Reactions of NC(=O)[SiH2]O

| product | barrier (kcal/mol) |
|---|---|
| N[SiH2]O.[C-]#[O+] | 39 ± 1 |
| N=C(O)[SiH2]O | 44 ± 1 |
| N/C(O)=[SiH]\O | 58 ± 1 |
| NC(=O)[SiH]=O.[H][H] | 68 ± 1 |
| N[C@@H]1O[Si@@H]1O | 72 ± 1 |
| O=C1N[SiH]1O.[H][H] | 73 ± 1 |
| N.O=C=[SiH]O | 74 ± 1 |

Reactions of CC(=O)P1NO1.N=C1OCO1

| product | barrier (kcal/mol) |
|---|---|
| CC(=O)P1ON1C1(N)OCO1 | 47 ± 1 |

Reactions of S=C1NCC1Cl

| product | barrier (kcal/mol) |
|---|---|
| C=[NH+]/C([S-])=C/Cl | 45 ± 1 |
| SC1=NCC1Cl | 49 ± 1 |
| C=CCl.N=C=S | 54 ± 1 |
| SC1=C(Cl)CN1 | 71 ± 1 |
| Cl.S=C1C=CN1 | 76 ± 2 |
| N=CCC(=S)Cl | 83 ± 1 |

Reactions of C[SiH](C)/C=C\S

| product | barrier (kcal/mol) |
|---|---|
| C[Si]1(C)C=CS1.[H][H] | 45 ± 1 |
| C.C/[SiH]=C\C=S | 48 ± 1 |
| C.C/[SiH]=C/C=S | 48 ± 1 |
| C[SiH](C)CC=S | 51 ± 1 |
| C#C.C[SiH](C)S | 66 ± 1 |
| C=C(S)[SiH](C)C | 100 ± 1 |